Lowest calculated barriers found (electronic energies, gas phase; reactants and products apart; from a machine-learned potential)

reaction, reaction energy, barrier (eV)
CS.O=C/C=C\Cl>>CSC(Cl)/C=C\O,-0.69 ± 0.02,0.87 ± 0.02
CS.O=C/C=C\Cl>>CSC(O)/C=C\Cl,-0.56 ± 0.02,1.46 ± 0.02
CS.O=C/C=C\Cl>>CS/C=C\C=O.Cl,-0.42 ± 0.02,1.66 ± 0.02
CS.O=C/C=C\Cl>>CSC(C=O)CCl,-1.01 ± 0.02,1.98 ± 0.09
CS.O=C/C=C\Cl>>CSC(Cl)CC=O,-0.95 ± 0.02,2.09 ± 0.02
CS.O=C/C=C\Cl>>O/C=C\C(Cl)CS,-0.75 ± 0.02,2.33 ± 0.02
CS.O=C/C=C\Br>>CSC(O)/C=C\Br,-0.57 ± 0.02,1.49 ± 0.02
CS.O=C/C=C\Br>>CSC(C=O)CBr,-1.07 ± 0.02,2.02 ± 0.09
CS.O=C/C=C\Br>>CSC(Br)CC=O,-1.04 ± 0.02,2.09 ± 0.02
CS.O=C/C=C\Br>>O/C=C\C(Br)CS,-0.85 ± 0.02,2.29 ± 0.02